Computed reactant, transition state and product (gas phase, electronic energies; from a machine-learned potential, ±0.6 kcal/mol)

C=C[C@@]12NC[C@@H]1OPO2 → C/C=C1/NCC1OP=O

Reactant (Å):
C -2.208 0.647 0.659
C -1.099 0.188 1.236
C 0.175 -0.060 0.512
N 0.740 -1.388 0.639
C 1.173 -1.396 -0.780
C 0.281 -0.167 -1.031
O 0.962 0.963 -1.551
P 1.193 2.075 -0.360
O 1.128 0.982 0.857
H -2.255 0.845 -0.403
H -3.102 0.832 1.237
H -1.068 -0.011 2.301
H 1.464 -1.473 1.339
H 2.222 -1.149 -0.944
H 0.912 -2.311 -1.304
H -0.643 -0.343 -1.576
H -0.160 2.534 -0.266

Transition state (Å), 22.0 kcal/mol above it:
C -1.784 1.197 0.565
C -1.095 0.198 1.209
C -0.171 -0.506 0.433
N 0.592 -1.614 0.582
C 1.257 -1.436 -0.727
C 0.139 -0.399 -1.046
O 0.492 0.865 -1.555
P 0.946 1.973 -0.389
O 1.356 1.046 0.744
H -1.935 1.149 -0.504
H -2.428 1.868 1.113
H -1.089 0.104 2.285
H 1.032 -1.901 1.441
H 2.223 -0.947 -0.642
H 1.301 -2.337 -1.331
H -0.654 -0.804 -1.670
H -0.468 2.312 0.059

Product (Å), at -16.2 kcal/mol:
C -1.939 1.316 0.586
C -1.143 0.160 1.106
C -0.280 -0.525 0.362
N 0.561 -1.638 0.610
C 1.312 -1.416 -0.649
C 0.220 -0.404 -1.062
O 0.638 0.895 -1.508
P 1.580 1.927 -0.735
O 2.181 1.352 0.473
H -1.812 1.437 -0.488
H -3.002 1.180 0.786
H -1.255 -0.112 2.150
H 1.082 -1.651 1.475
H 2.278 -0.939 -0.512
H 1.401 -2.305 -1.269
H -0.466 -0.760 -1.825
H -1.641 2.251 1.066

Changing bonds at start, saddle and product (Å; atoms numbered as listed): C3-O9 1.45, 2.20, 3.10; P8-H17 1.43, 1.52, 3.70; C1-H17 2.93, 1.80, 1.09


OCC1(Cl)CCNCO1 → Cl.O=CC1CCNCO1 (loss of hydrogen chloride)

Reactant (Å):
O -2.685 1.144 -1.008
C -2.032 0.610 0.110
C -0.536 0.419 -0.074
Cl 0.147 2.105 -0.450
C 0.136 -0.068 1.204
C 1.585 -0.461 0.943
N 1.703 -1.341 -0.216
C 1.064 -0.764 -1.353
O -0.320 -0.416 -1.143
H -2.225 1.952 -1.252
H -2.463 -0.376 0.284
H -2.180 1.224 1.004
H -0.425 -0.947 1.536
H 0.058 0.699 1.973
H 2.014 -0.953 1.813
H 2.178 0.433 0.744
H 1.295 -2.244 -0.014
H 1.597 0.145 -1.638
H 1.046 -1.464 -2.180

Transition state (Å), 55.5 kcal/mol above it:
O -2.229 1.652 -0.931
C -1.814 1.012 0.115
C -0.829 -0.006 0.082
Cl 0.389 2.477 -1.436
C -0.110 -0.434 1.332
C 1.393 -0.423 1.001
N 1.646 -1.268 -0.154
C 0.971 -0.793 -1.293
O -0.492 -0.551 -1.072
H -1.327 1.954 -1.400
H -2.166 -0.273 0.222
H -2.149 1.317 1.105
H -0.396 -1.450 1.601
H -0.350 0.237 2.155
H 1.963 -0.777 1.855
H 1.712 0.590 0.758
H 1.430 -2.236 0.040
H 1.339 0.183 -1.597
H 0.978 -1.514 -2.100

Product (Å), at 11.6 kcal/mol:
O -1.185 1.779 -0.833
C -1.448 1.105 0.131
C -1.243 -0.390 0.253
Cl 1.014 3.060 -2.834
C -0.384 -0.710 1.484
C 1.090 -0.472 1.168
N 1.490 -1.130 -0.070
C 0.636 -0.735 -1.148
O -0.758 -0.993 -0.916
H 0.018 2.599 -2.169
H -2.248 -0.794 0.413
H -1.895 1.568 1.031
H -0.539 -1.757 1.744
H -0.708 -0.106 2.335
H 1.721 -0.823 1.982
H 1.284 0.597 1.045
H 1.455 -2.136 0.043
H 0.779 0.330 -1.330
H 0.877 -1.295 -2.045

Changing bonds at start, saddle and product (Å; atoms numbered as listed): O1-H10 0.96, 1.06, 1.98; C2-H11 1.09, 1.34, 2.08; C3-Cl4 1.86, 3.16, 5.15; C3-H11 2.11, 1.37, 1.09; Cl4-H10 2.51, 1.79, 1.28